Computed reactions and their energies (electronic energies, gas phase; products apart; ±1.8 kJ/mol)

C=[C:1]=C(CCl)[OH:2] → C=[CH:1]C(CCl)=[O:2] ([1,3] hydrogen shift): broken O2-H3; formed C1-H3; energy change -101 kJ/mol

OC(=C=[CH2:1])[CH2:2][Cl:3] → OC(C#[CH:1])=[CH2:2].[ClH:3] (loss of hydrogen chloride): broken C1-H4, C2-Cl3; formed Cl3-H4; energy change +62 kJ/mol

C=[C:1]=C(O)[CH2:2][Cl:3] → C=[C:1](C(O)=[CH2:2])[Cl:3] ([1,3] shift of a group): broken C2-Cl3; formed C1-Cl3; energy change -75 kJ/mol

C=[C:1]=C(O)[CH2:2]Cl → C=[CH:1]/C(O)=[CH:2]/Cl ([1,3] hydrogen shift): broken C2-H3; formed C1-H3; energy change -86 kJ/mol

ClC[C:2](=C=[CH2:1])[OH:3] → ClC[C:2]#C[CH2:1][OH:3] ([1,3] shift of a group): broken C2-O3; formed C1-O3; energy change +19 kJ/mol

C=C=[C:1]([OH:2])[CH2:3]Cl → C=C=[C:1]=[O:2].Cl[CH3:3] (loss of chloromethane): broken C1-C3, O2-H4; formed C3-H4; energy change +77 kJ/mol